Easiest reactions found, calculated (gas phase, electronic energies; reactants and products apart; closed-shell steps only; ±0.6 kcal/mol)

Reactions of CC(C)(Cl)C=N.O=C(O)C[SiH3]
→ CC(C)(Cl)C(N)OC(=O)C[SiH3]: activation energy 10 kcal/mol   energy change -17 kcal/mol
→ CC(C)(Cl)C(N)O/C(O)=C\[SiH3]: activation energy 35 kcal/mol   energy change 5 kcal/mol

---

Reactions of C/C(N)=C(\C)C(C)(O[SiH3])PN
→ C/C(N)=C(C)/C(C)=P/N.O[SiH3]: activation energy 57 kcal/mol   energy change 7 kcal/mol
→ C/C(N)=C(\C)C(C)(P)O[SiH2]N: activation energy 62 kcal/mol   energy change -17 kcal/mol
→ C.CC(=N)/C(C)=C(/O[SiH3])PN: activation energy 65 kcal/mol   energy change 13 kcal/mol
→ C=C([NH3+])[C-](C)C(C)(O[SiH3])PN: activation energy 73 kcal/mol   energy change 53 kcal/mol

---

Reactions of O[C@@H]1CC[C@]1(F)Cl
→ Cl.O=C1CCC1F: activation energy 64 kcal/mol   energy change 11 kcal/mol
→ F.OC1CC=C1Cl: activation energy 71 kcal/mol   energy change 21 kcal/mol
→ F.OC1=C(Cl)CC1: activation energy 72 kcal/mol   energy change 15 kcal/mol
→ FC1(Cl)C=CC1.O: activation energy 79 kcal/mol   energy change 21 kcal/mol
→ CCC(F)(Cl)C=O: activation energy 82 kcal/mol   energy change -8 kcal/mol
→ O[C@@]1(Cl)CC[C@@H]1F: activation energy 85 kcal/mol   energy change 0 kcal/mol

---

Reactions of N#C[C@@H]1CN[C@@H](O)C=N1
→ N#CC(CN)/N=C\C=O: activation energy 41 kcal/mol   energy change 13 kcal/mol
→ C#N.OC1=CN=CCN1: activation energy 53 kcal/mol   energy change 19 kcal/mol
→ N#CC1CN=CC=N1.O: activation energy 54 kcal/mol   energy change 11 kcal/mol
→ N#C[C-]1C[NH2+]C(O)C=N1: activation energy 59 kcal/mol   energy change 36 kcal/mol
→ C=NC(O)/C=N\C=C=N: activation energy 66 kcal/mol   energy change 45 kcal/mol
→ C=NC(C#N)CNC=O: activation energy 75 kcal/mol   energy change -5 kcal/mol
→ N=C1[C@@H]2CN1[C@@H](O)C=N2: activation energy 92 kcal/mol   energy change 27 kcal/mol